Calculated reactions, lowest barriers found (gas phase, electronic energies; products apart; closed-shell steps only)

{
  "reactant": "CC1=C2/C(=C/[S-])[NH+]12",
  "reactions_kj_mol": [
    {
      "product": "CC1=C=C(C=S)N1",
      "barrier": 5,
      "reaction_energy": -69,
      "error": 9,
      "type": "ring opening"
    },
    {
      "product": "CC#CC(=N)C=S",
      "barrier": 49,
      "reaction_energy": -335,
      "error": 2
    },
    {
      "product": "CC1=C=C(C=[SH+])[N-]1",
      "barrier": 58,
      "reaction_energy": -84,
      "error": 2
    },
    {
      "product": "CC(=N)C#CC=S",
      "barrier": 58,
      "reaction_energy": -331,
      "error": 2
    }
  ]
}


{
  "reactant": "CC1(C(N)=O)NNCO1",
  "reactions_kj_mol": [
    {
      "product": "C[C@@]12NN(CO1)[C@]2(N)O",
      "barrier": 266,
      "reaction_energy": 147,
      "error": 3
    },
    {
      "product": "C=C(NNCO)C(N)=O",
      "barrier": 310,
      "reaction_energy": 52,
      "error": 3
    },
    {
      "product": "C.NC(=O)C1=NNCO1",
      "barrier": 413,
      "reaction_energy": 44,
      "error": 3,
      "type": "loss of methane"
    }
  ]
}


{
  "reactant": "CCC(C)(Cl)OC(=O)F",
  "reactions_kj_mol": [
    {
      "product": "C/C=C(/C)Cl.O=C(O)F",
      "barrier": 179,
      "reaction_energy": 57,
      "error": 3
    },
    {
      "product": "C=C(Cl)CC.O=C(O)F",
      "barrier": 181,
      "reaction_energy": 68,
      "error": 3
    },
    {
      "product": "C=C(CC)OC(=O)F.Cl",
      "barrier": 214,
      "reaction_energy": 84,
      "error": 3,
      "type": "loss of hydrogen chloride"
    },
    {
      "product": "C/C=C(/C)OC(=O)F.Cl",
      "barrier": 242,
      "reaction_energy": 73,
      "error": 3,
      "type": "loss of hydrogen chloride"
    }
  ]
}


{
  "reactant": "C1=CCCCC=1C1=CCO1",
  "reactions_kj_mol": [
    {
      "product": "C=CC(=O)C1=C=CCCC1",
      "barrier": 113,
      "reaction_energy": -115,
      "error": 2,
      "type": "ring opening"
    },
    {
      "product": "C=CCC=C=CC1=CCO1",
      "barrier": 251,
      "reaction_energy": -16,
      "error": 2
    }
  ]
}


{
  "reactant": "C=C(Cl)[C@@H](C(=N)S)[C@@H](O)CC",
  "reactions_kj_mol": [
    {
      "product": "C/C(Cl)=C/C(=N)S.CCC=O",
      "barrier": 192,
      "reaction_energy": 58,
      "error": 3
    },
    {
      "product": "C=C(Cl)[C@@H]1[C@H](CC)O[C@@]1(N)S",
      "barrier": 226,
      "reaction_energy": 59,
      "error": 3
    },
    {
      "product": "C=C(Cl)/C(=C(/N)S)C(O)CC",
      "barrier": 276,
      "reaction_energy": 21,
      "error": 3,
      "type": "[1,3] hydrogen shift"
    },
    {
      "product": "C=C=C(C(=N)S)C(O)CC.Cl",
      "barrier": 287,
      "reaction_energy": 107,
      "error": 3,
      "type": "loss of hydrogen chloride"
    },
    {
      "product": "C=C(Cl)CC(O)CC.N=C=S",
      "barrier": 334,
      "reaction_energy": 27,
      "error": 9
    },
    {
      "product": "C=C(Cl)C(C=O)C(=N)S.CC",
      "barrier": 393,
      "reaction_energy": 76,
      "error": 3,
      "type": "loss of ethane"
    },
    {
      "product": "C=C(Cl)CC(=N)S.CCC=O",
      "barrier": 399,
      "reaction_energy": 68,
      "error": 3
    }
  ]
}


{
  "reactant": "C#CC1(C)Cc2nc1n[nH]2",
  "reactions_kj_mol": [
    {
      "product": "C#C/C(C)=c1/n[nH+]c(=C)[n-]1",
      "barrier": 16,
      "reaction_energy": -469,
      "error": 10,
      "type": "ring opening"
    }
  ]
}


{
  "reactant": "CSC[O+](C)C(C)(C)C",
  "reactions_kj_mol": [
    {
      "product": "CSC[O+](C)CC(C)C",
      "barrier": 135,
      "reaction_energy": 21,
      "error": 3
    }
  ]
}


{
  "reactant": "CCC(C)(N)C(C)=N",
  "reactions_kj_mol": [
    {
      "product": "C/C(N)=C(\\C)N.C=C",
      "barrier": 261,
      "reaction_energy": 117,
      "error": 2,
      "type": "loss of ethylene"
    },
    {
      "product": "C=C(N)C(C)(N)CC",
      "barrier": 284,
      "reaction_energy": 12,
      "error": 2,
      "type": "[1,3] hydrogen shift"
    },
    {
      "product": "C/C=C(\\C)C(C)=N.N",
      "barrier": 327,
      "reaction_energy": 54,
      "error": 2,
      "type": "loss of ammonia"
    },
    {
      "product": "C.CCC(C)(N)C#N",
      "barrier": 414,
      "reaction_energy": 15,
      "error": 2,
      "type": "loss of methane"
    },
    {
      "product": "CC=N.CCC(C)=N",
      "barrier": 417,
      "reaction_energy": 82,
      "error": 2
    }
  ]
}